Computed reactions and their energies (gas phase, no zero-point energy; products apart; machine-learned potential, ±3 kJ/mol)

Start: C=C=C(OC)C(Cl)C=C

| product | reaction energy (kJ/mol) | kind |
|---|---|---|
| C=CC(Cl)C#CC.C=O | 44 | loss of formaldehyde |
| C#C[C@]1(OC)[C@@H](C)[C@@H]1Cl | 37 |  |
| C=C/C(Cl)=C(/C=C)OC | -77 | [1,3] hydrogen shift |
| C#C.C=C/C(=C\Cl)OC | 100 | loss of acetylene |
| C=CC1(Cl)C(C)=C1OC | 34 |  |
| COC1=CCCC=C1Cl | -156 |  |